[R]CC(=O)CC=O ([1,3] hydrogen shift): calculated barriers against R (gas phase, electronic energies; closed-shell steps only; lowest routes found)

R = allyl: C=CCCC(=O)CC=O → C=CCC/C(O)=C\C=O

| R | barrier (kcal/mol) | reaction energy (kcal/mol) |
|---|---|---|
| dimethylphosphino | 57.3 ± 0.6 | 3.7 ± 0.6 |
| azidocarbonyl | 60.7 ± 0.8 | 5.3 ± 0.8 |
| allyl | 57.1 ± 0.4 | 4.3 ± 0.4 |
| cyano | 61.6 ± 0.6 | 4.8 ± 0.6 |
| H | 57.3 ± 0.3 | 3.4 ± 0.2 |